Ring closure (ring of 5), calculated (electronic energies, gas phase; from a machine-learned potential, ±0.6 kcal/mol)

barrier, reaction energy in kcal/mol
C#CN(O)C(=C)/C(Cl)=C/Br>>O[N+]1=C(/C(Cl)=C/Br)CC=[C-]1  40  -4
C/C([O-])=C\C(=O)Cc1cccs1>>CC(=O)[C@H]1C(=O)C[C-]2SC=C[C@@H]21  49  +48
C=C=C1CNN1C=C>>C=C1CC=[N+]2NC[C-]12  30  +7
CSC(N)C(=O)C#CF>>CSC1[NH2+]C(F)=C=C1[O-]  19  +13
N=CC(Cl)C(F)=C=O>>[O-]C1=C(F)C(Cl)C=[NH+]1  2  0
C=C=NC/C(C)=N/O>>C=C1[N-]CC(C)=[N+]1O  24  +19